Computed reactions, easiest found (gas phase, no zero-point energy; reactants and products apart; closed-shell steps only; from a machine-learned potential)

Reactions of CCC1=C(O)CC1
- C=C(O)C(=C)CC: barrier 1.58 ± 0.01 eV, ΔE -0.35 ± 0.01 eV  (ring opening)
- CCC1CCC1=O: barrier 2.86 ± 0.01 eV, ΔE -0.58 ± 0.01 eV
- C.C=C1CCC1=O: barrier 3.11 ± 0.01 eV, ΔE 0.34 ± 0.01 eV  (loss of methane)
- CCC(=C=O)CC: barrier 3.23 ± 0.01 eV, ΔE -0.47 ± 0.01 eV
- CCC(O)=C1CC1: barrier 4.73 ± 0.09 eV, ΔE 0.46 ± 0.01 eV

---

Reactions of C/N=C(\CC(C)F)SC
- CC(F)CC(=S)N(C)C: barrier 2.59 ± 0.03 eV, ΔE -0.26 ± 0.03 eV  ([1,3] shift of a group)
- C=C(NC)SC.C=CF: barrier 3.01 ± 0.03 eV, ΔE 1.50 ± 0.03 eV
- C=NC(=C)SC.CCF: barrier 3.80 ± 0.03 eV, ΔE 1.37 ± 0.03 eV
- C/N=C\CC(C)F.C=S: barrier 4.85 ± 0.03 eV, ΔE 1.52 ± 0.03 eV

---

Reactions of C=C1O[C@]12C=N[C@@]2(C)OC
- C=C1O/C1=C/N=C(/C)OC: barrier 1.88 ± 0.03 eV, ΔE -0.15 ± 0.03 eV  (ring opening)
- C=C1OC12CN=C2C.C=O: barrier 2.03 ± 0.03 eV, ΔE 0.48 ± 0.03 eV  (loss of formaldehyde)

---

Reactions of CN1CC(Cl)CN1CF
- CN1C=CCN1CF.Cl: barrier 2.65 ± 0.03 eV, ΔE 0.71 ± 0.03 eV  (loss of hydrogen chloride)
- C[NH+]1CC(Cl)CN1[CH-]F: barrier 2.85 ± 0.03 eV, ΔE 2.78 ± 0.03 eV  ([1,3] hydrogen shift)
- CN1CC=CN1CF.Cl: barrier 2.86 ± 0.03 eV, ΔE 0.71 ± 0.03 eV  (loss of hydrogen chloride)
- C=NCC(Cl)CNCF: barrier 3.15 ± 0.03 eV, ΔE -0.57 ± 0.03 eV

---

Reactions of C/C=C1\C[C@H]2C[C@@H]1CO2
- C/C=C1\C=CCC1CO: barrier 2.83 ± 0.02 eV, ΔE -0.01 ± 0.02 eV
- C=C(CC)C1C=COC1: barrier 3.22 ± 0.09 eV, ΔE 0.53 ± 0.02 eV
- C/C=C1\CCCC1C=O: barrier 3.55 ± 0.09 eV, ΔE -0.27 ± 0.02 eV
- C/C=C1\CC=CC1CO: barrier 3.57 ± 0.02 eV, ΔE 0.19 ± 0.02 eV
- C/C=C1\C=COCC1C: barrier 4.72 ± 0.02 eV, ΔE 0.04 ± 0.02 eV

---

Reactions of O=C1CSC(Cl)C(O)=N1
- O=C1CSC(Cl)C(=O)N1: barrier 1.33 ± 0.03 eV, ΔE -0.77 ± 0.03 eV  ([1,3] hydrogen shift)
- C=S.O=C=N/C(O)=C\Cl: barrier 2.25 ± 0.03 eV, ΔE 1.77 ± 0.03 eV  (retro-[4+2] cycloaddition)
- C=S.O=C=N/C(O)=C/Cl: barrier 2.25 ± 0.03 eV, ΔE 1.65 ± 0.03 eV  (retro-[4+2] cycloaddition)
- OC1=CSC(Cl)C(O)=N1: barrier 2.76 ± 0.03 eV, ΔE 0.39 ± 0.03 eV  ([1,3] hydrogen shift)
- OC1=NC(O)=C(Cl)SC1: barrier 3.20 ± 0.03 eV, ΔE 0.34 ± 0.03 eV  ([1,5] hydrogen shift)

---

Reactions of CN1CCC=C1SC([SiH3])SS
- CN1CCCC12SC([SiH3])S2=S: barrier 0.60 ± 0.03 eV, ΔE -0.04 ± 0.03 eV
- CN1CCCC1=S.[SiH2]=CSS: barrier 1.88 ± 0.03 eV, ΔE 0.78 ± 0.03 eV
- CN1CCC(S)C1=S.[SiH3]C=S: barrier 2.29 ± 0.10 eV, ΔE 0.36 ± 0.03 eV
- CN1CCC=C1SC([SiH3])=S.S: barrier 2.84 ± 0.03 eV, ΔE 0.71 ± 0.03 eV  (loss of hydrogen sulfide)

---

Reactions of CCN1[C@@H](C)[C@H]1N
- CCNC(C)C=N: barrier 2.13 ± 0.02 eV, ΔE -0.44 ± 0.02 eV
- C/C=N/C(C)CN: barrier 2.23 ± 0.02 eV, ΔE -0.66 ± 0.02 eV
- C=CC(N)NCC: barrier 2.94 ± 0.02 eV, ΔE -0.21 ± 0.02 eV
- C=C.C[C@@H]1N[C@@H]1N: barrier 3.33 ± 0.02 eV, ΔE 1.01 ± 0.02 eV  (loss of ethylene)

---

Reactions of C=C1O[C@H](C)[Si@@H]1NC
- C=C[SiH](NC)C(C)=O: barrier 2.47 ± 0.02 eV, ΔE -0.60 ± 0.02 eV
- C=C[SiH](NC)C(=C)O: barrier 2.58 ± 0.03 eV, ΔE -0.32 ± 0.02 eV
- C=C(OCC)/[SiH]=N/C: barrier 3.28 ± 0.02 eV, ΔE 1.14 ± 0.02 eV

---

Reactions of FC(F)=S.NOC=C=O
- NOC1C(=O)SC1(F)F: barrier 0.60 ± 0.03 eV, ΔE -1.96 ± 0.03 eV  ([2+2] cycloaddition)

---

Reactions of C=C(C#CCl)C1CC1
- C=C1/C(=C\Cl)[C@H]2C[C@@H]12: barrier 3.00 ± 0.09 eV, ΔE -0.49 ± 0.02 eV

---

Reactions of C#CCS/C([SiH3])=N\C
- C=C=CN(C)C([SiH3])=S: barrier 1.53 ± 0.02 eV, ΔE -0.47 ± 0.02 eV  ([3,3] sigmatropic shift)
- C=C1CS/C(=N\C)[SiH2]1: barrier 2.26 ± 0.02 eV, ΔE -1.76 ± 0.02 eV
- CNC1([SiH3])C=C=CS1: barrier 3.43 ± 0.09 eV, ΔE 1.15 ± 0.09 eV